C#CC1CO1 with 9 partners: lowest computed barriers found (gas phase, electronic energies; relative to separate molecules; machine-learned potential, ±0.018 eV)

| partner | products | barrier (eV) | reaction energy (eV) |
|---|---|---|---|
| ozone | C1=C(C2CO2)OOO1 | 0.36 | -2.75 |
| nitrone | CN1CC(C2CO2)=CO1 | 0.49 | -2.08 |
| hydroxyborane | OB/C=C/C1CO1 | 0.68 | -2.28 |
| cyclopentadiene | C1=C[C@@H]2C[C@H]1C=C2[C@H]1CO1 | 0.84 | -1.56 |
| isoprene | CC1=CCC=C(C2CO2)C1 | 1.02 | -2.72 |
| furan | C1=C[C@@H]2O[C@H]1C=C2[C@@H]1CO1 | 1.06 | -0.68 |
| pyrrole | C1=C[C@@H]2N[C@H]1C=C2[C@H]1CO1 | 1.20 | -0.39 |
| acetic acid | C=C(OC(C)=O)C1CO1 | 1.31 | -1.23 |
| ammonia | [CH-]=C([NH3+])C1CO1 | 1.48 | 1.33 |